Addition, calculated (gas phase, no zero-point energy; relative to separate molecules; closed-shell steps only; from a machine-learned potential, ±0.7 kcal/mol)

(barrier, reaction energy; kcal/mol)
C=CC(=C)C.CC(=N)B(O)O>>C=CC(C)(C)NC(=C)B(O)O  45  -9
CC(=N)NC(C)=O.CO>>COC(C)(N)NC(C)=O  44  -13
N#CNC(O)S.O=C(Cl)CO>>OC[C@](O)(Cl)N=C=N[C@@H](O)S  34  -1
C=CC=C.CC(=N)CC#N>>C=CCCN=C=CC(C)=N  46  5
C=CO.CC(=N)S(C)=O>>[CH2-][S+](OCCO)C(C)=N  75  17
C=CCP.O/C=C1/CCN1>>OC(CCCP)C1=NCC1  32  -32